Loss of hydrogen, calculated (gas phase, no zero-point energy; reactants and products apart; closed-shell steps only)

barrier, reaction energy in kcal/mol
- [BH2-]1[NH2+]C12CCCCC2 → B1NC12CCCCC2.[H][H]: 50.4 ± 0.6, 32.4 ± 0.6
- COC(=O)CN.Cl → COC(=O)C=N.Cl.[H][H]: 51.7 ± 0.6, 33.0 ± 0.5
- Cl.NCF → Cl.N=CF.[H][H]: 56.1 ± 0.3, 30.3 ± 0.3
- CN(C)C.NC[SiH3] → CN(C)C.N=C[SiH3].[H][H]: 66.8 ± 0.5, 33.0 ± 0.5
- COCCN.F → COC[C]N.F.[H][H]: 67.9 ± 0.4, 62.8 ± 0.4
- S/C=C1\CN1 → S=CC1=NC1.[H][H]: 74.6 ± 0.3, 30.9 ± 0.4
- NCOC[SiH3] → [CH-]1OC[NH2+][SiH2]1.[H][H]: 76.6 ± 0.4, 60.4 ± 0.4
- NCOC[SiH3] → NC1OC[SiH2]1.[H][H]: 78.2 ± 0.4, 30.2 ± 0.3
- S/C=C1\CN1 → S=CC1=CN1.[H][H]: 79.1 ± 0.4, 59.4 ± 0.4
- NCN → N[C]N.[H][H]: 79.8 ± 0.3, 44.5 ± 0.2
- CN → C=N.[H][H]: 109.5 ± 0.2, 33.2 ± 0.2
- NCC(F)F → N=CC(F)F.[H][H]: 112.0 ± 0.4, 35.3 ± 0.3